Isomers, calculated energies in kJ/mol (electronic energies, gas phase; best shapes found)

isomer,energy
FC1CPC1,0
FCCC=P,41 ± 1
F/C=C/CP,45 ± 1
C=CC(F)P,53 ± 1
F[C@H]1C[C@@H]1P,77 ± 1

---

isomer,energy
O=C1CC(O)C#CCCN1,0
CC1=NCCC(=C=CO)O1,28 ± 3
C=C=NCCC(=O)/C=C/O,32 ± 3
C=C(O)NCCC#CC=O,88 ± 3
C=C1NCCC(=C=CO)O1,94 ± 3
C=CC(=C=CO)OC(C)=N,95 ± 3
C=C=NCCC(O)=C=CO,146 ± 3
C=C(NCC)OC#CC=O,175 ± 3

---

isomer,energy
CC(Cl)/C(Cl)=C1\C=NCO1,0
C=NCC(=O)/C(Cl)=C(\C)Cl,54 ± 3
C=NCC(C)(Cl)C(Cl)=C=O,78 ± 3

---

isomer,energy
ClC=C=C1N=CS1,0
ClC#CC1=NCS1,5 ± 2
C=NC(=S)C#CCl,12 ± 2

---

isomer,energy
CC(SF)C(=S)C=O,0
CC(=S)C(C=O)SF,12 ± 2
FCOCC(=S)C=S,14 ± 2
FSC1COCC1=S,18 ± 2
F[SH+]C1=C([S-])COC1,86 ± 2

---

isomer,energy
CC1(CF)NCCCO1,0
C/C(CF)=N/CCCO,39 ± 3
C=C(CF)NCCCO,56 ± 3

---

isomer,energy
CC1=CCC(S)N1C,0
C/N=C(\C)C(C)C=S,44 ± 2
C/N=C(\C)CCC=S,45 ± 2
C/N=C(\C)[C@H]1C[C@@H]1S,72 ± 2
CN/C(C)=C1\CC1S,125 ± 2

---

isomer,energy
CC1=C[C@@H](C)[C@@H](N)O1,0
C/C(O)=C/C(C)C=N,30 ± 2
CC(=O)[C@H]1[C@@H](C)[C@H]1N,46 ± 2
C=CC(N)/C=C(/C)O,58 ± 2
C=C(O)[C@H]1[C@@H](C)[C@H]1N,91 ± 2
C/C(O)=C1\[C@H](N)[C@@H]1C,138 ± 2

---

isomer,energy
CC1=NOC(C)(C)C1=O,0
C=C1CONC(C)C1=O,101 ± 3
C=C(C)/C(O)=C(\C)N=O,141 ± 3
C/C=N/OCC(C)=C=O,142 ± 3
C=C(C)C1(O)ON=C1C,145 ± 3
C=C(C)C(=O)C(C)N=O,149 ± 3

---

isomer,energy
NC(=O)C1=C[C@H]2C=CC[C@@H]1C2,0
O=C1N[C@@H]2C[C@@H]3C=C1[C@@H](C3)C2,62 ± 3
C=C[C@H]1[C@H]2CC=C(C(N)=O)[C@@H]12,95 ± 3
O=C1N[C@]12C[C@H]1C=CC[C@@H]2C1,126 ± 3
NC1=C2[C@H]3C[C@H]4[C@@H]2[C@H]4[C@H](C3)O1,261 ± 3